Easiest reactions found, calculated (electronic energies, gas phase; relative to separate molecules; ±4 kJ/mol)

C=C=COC(C)=O.c1ccncc1

| product | reaction energy (kJ/mol) | barrier (kJ/mol) | kind |
|---|---|---|---|
| CC(=O)O/C=C1/C[C@H]2C=C[C@@H]1C=N2 | -89 | 110 | [4+2] cycloaddition |
| C=C1[C@H]2C=C[C@H](C=N2)[C@H]1OC(C)=O | -89 | 116 | [4+2] cycloaddition |
| C=C1[C@H]2C=C[C@H](N=C2)[C@@H]1OC(C)=O | -88 | 121 | [4+2] cycloaddition |

* * *

C=C=CC=C.c1ccncc1

| product | reaction energy (kJ/mol) | barrier (kJ/mol) | kind |
|---|---|---|---|
| C=C[C@H]1C(=C)[C@H]2C=C[C@@H]1C=N2 | -58 | 119 | [4+2] cycloaddition |
| C=C[C@H]1C(=C)[C@@H]2C=C[C@H]1N=C2 | -58 | 124 | [4+2] cycloaddition |
| C=C/C=C1/C[C@H]2C=C[C@@H]1C=N2 | -74 | 133 | [4+2] cycloaddition |
| C=C1C=CC[C@H]2C=NC=C[C@@H]12 | -109 | 142 | [4+2] cycloaddition |
| C=C=C=CCC1C=CC=NC1 | 79 | 258 | addition |

* * *

C=C=CC(=O)O.c1ccncc1

| product | reaction energy (kJ/mol) | barrier (kJ/mol) | kind |
|---|---|---|---|
| C=C(/C=C(\[O-])O)[n+]1ccccc1 | -6 | 49 | addition |
| C=C1[C@H](C(=O)O)[C@H]2C=C[C@@H]1N=C2 | -67 | 117 | [4+2] cycloaddition |
| O=C(O)/C=C1\C[C@H]2C=C[C@@H]1C=N2 | -86 | 119 | [4+2] cycloaddition |
| C=C=CC(=O)OC1C=NC=CC1 | 81 | 300 | addition |

* * *

C=C=COC.c1ccncc1

| product | reaction energy (kJ/mol) | barrier (kJ/mol) | kind |
|---|---|---|---|
| CO/C=C1\C[C@H]2C=C[C@@H]1C=N2 | -80 | 113 | [4+2] cycloaddition |
| CO/C=C1/C[C@H]2C=C[C@@H]1C=N2 | -76 | 120 | [4+2] cycloaddition |
| C=C1[C@H](OC)[C@H]2C=C[C@@H]1N=C2 | -67 | 121 | [4+2] cycloaddition |
| CO/C=C1\C[C@H]2C=C[C@@H]1N=C2 | -79 | 122 | [4+2] cycloaddition |
| C#C[C@H](OC)[C@H]1C=CN=CC1 | 41 | 227 | addition |